[R]C=CC#N with phosphine (addition): calculated barriers for 9 substituents R (electronic energies, gas phase; relative to separate molecules; closed-shell steps only; lowest routes found; machine-learned potential, ±0.02 eV)

R = methylthio: CS/C=C/C#N.P → CSC(P)C=C=N

| R | barrier relative to R = H (eV) | reaction energy (eV) |
|---|---|---|
| dimethylamino | -0.13 | 0.57 |
| methylthio | -0.12 | 0.16 |
| chloromethyl | -0.02 | 0.08 |
| methyl | -0.01 | 0.18 |
| chloro | 0.00 | 0.04 |
| H | 0.00 | 0.05 |
| isopropenyl | 0.01 | 0.36 |
| carboxymethyl | 0.01 | 0.08 |
| cyclobutyl | 0.03 | 0.14 |
(R = H: 2.51 eV)